Calculated reaction energies (gas phase, no zero-point energy; products apart; closed-shell steps only)

reaction, reaction energy (kcal/mol)
FC1=CCCO1>>O=C(F)C1CC1,-14 ± 1
FC1=CCCO1>>FC1=[O+][CH-]CC1,+47 ± 2
CN(C)/C(O)=C\[SiH3]>>C[NH+](C)/C([O-])=C\[SiH3],+8 ± 1
CN(C)/C(O)=C\[SiH3]>>CN(C)C(=O)C[SiH3],-24 ± 1
CN(C)/C(O)=C\[SiH3]>>C#CO.CN(C)[SiH3],+40 ± 1
CN(C)/C(O)=C\[SiH3]>>CN(C)C#C[SiH3].O,+25 ± 1
CC#CC(C)CCSCN>>C=N.CC#CC(C)CCS,+22 ± 1
CC#CC(C)CCSCN>>CC#CC(C)CC[NH2+]C[S-],+24 ± 1
CCNCC(C)N=N>>C/C=N/N.C=NCC,+15 ± 1
CCNCC(C)N=N>>CCNCC(C)=[N+]=[N-].[H][H],+30 ± 1
CCNCC(C)N=N>>C[C@H]1CN[C@H](C)N1N,-9 ± 1
CCNCC(C)N=N>>CCNC/C(C)=[NH+]/[NH-],+13 ± 1
CCNCC(C)N=N>>C/C=[NH+]\[NH-].C=NCC,+35 ± 1
CCNCC(C)N=N>>C/C=N/NCC.C=N,+17 ± 1
CC(C=N)N(C)O>>CC(C=[NH2+])N(C)[O-],+36 ± 2
CC(C=N)N(C)O>>C/C(=C/N)N(C)O,+2 ± 1
CC(C=N)N(C)O>>C=NC(C)C=N.O,-21 ± 1
CC(C=N)N(C)O>>C/C(=C\N)N(C)O,+1 ± 1
CC(C=N)N(C)O>>CN(C)C(O)C=N,-30 ± 1
CO[C@]1(C(=O)F)C[C@H]1C>>C=CC/C(OC)=C(/O)F,+20 ± 1
CO[C@]1(C(=O)F)C[C@H]1C>>CC(C)CC(=O)C(=O)F,-24 ± 1
CO[C@]1(C(=O)F)C[C@H]1C>>CC1C=C1C(=O)F.CO,+44 ± 1